Easiest reactions found, calculated (gas phase, no zero-point energy; reactants and products apart)

Start: C=C[C@](N)(F)S[C@H](C)N

| product | barrier (kJ/mol) | reaction energy (kJ/mol) | kind |
|---|---|---|---|
| C=CC(N)(F)S.CC=N | 156 ± 3 | 78 ± 3 |  |
| C=CC(=N)SC(C)N.F | 166 ± 3 | 23 ± 3 | loss of hydrogen fluoride |
| C/C=C(\N)F.CC(N)=S | 174 ± 3 | 10 ± 3 |  |
| C=CC(=N)F.CC(N)S | 225 ± 3 | 50 ± 3 |  |
| C.C=CC(N)(F)SC=N | 463 ± 3 | 71 ± 3 | loss of methane |

Start: N#COC=O

| product | barrier (kJ/mol) | reaction energy (kJ/mol) | kind |
|---|---|---|---|
| N=C=O.[C-]#[O+] | 128 ± 1 | -98 ± 2 | loss of carbon monoxide |
| O=C=NC=O | 157 ± 2 | -100 ± 1 | [1,3] shift of a group |
| [C-]#[N+]OC=O | 270 ± 1 | 239 ± 1 | [2,3] sigmatropic shift |

Start: CC#C/C(=C/O)N=S

| product | barrier (kJ/mol) | reaction energy (kJ/mol) | kind |
|---|---|---|---|
| CC#C/C(C=O)=N/S | 13 ± 9 | -36 ± 9 | [1,5] hydrogen shift |
| C=C=C=C(CO)N=S | 318 ± 9 | 97 ± 9 | [1,5] hydrogen shift |

Start: C=C(Cl)/N=C/N.C=CCNCl

| product | barrier (kJ/mol) | reaction energy (kJ/mol) | kind |
|---|---|---|---|
| C=C(Cl)N(C=N)CCCNCl | 198 ± 3 | -65 ± 3 | addition |

Start: C/C=C(\Cl)N1NS1.COC(Cl)C#N

| product | barrier (kJ/mol) | reaction energy (kJ/mol) | kind |
|---|---|---|---|
| COC(Cl)=C=N[C@H](C)[C@@H](Cl)N1NS1 | 201 ± 4 | 32 ± 4 | addition |
| C/C=C(\Cl)N1SN1C(=N)C(Cl)OC | 203 ± 4 | -49 ± 4 | addition |

Start: C=C(Cl)[C@H]1C[C@@H](C)CO1

| product | barrier (kJ/mol) | reaction energy (kJ/mol) | kind |
|---|---|---|---|
| C/C(Cl)=C\CC(C)C=O | 222 ± 3 | -8 ± 3 |  |
| C[C@@H]1C[C@H]2O[C@@H]1[C@@]2(C)Cl | 282 ± 9 | 39 ± 3 |  |
| C#C[C@H]1C[C@@H](C)CO1.Cl | 317 ± 3 | 143 ± 3 | loss of hydrogen chloride |
| C=C(Cl)CCC(C)C=O | 319 ± 9 | -1 ± 3 |  |
| C=C=C1CC(C)CO1.Cl | 321 ± 3 | 126 ± 3 | loss of hydrogen chloride |
| C#C[C@@H](Cl)C[C@@H](C)CO | 341 ± 3 | 112 ± 3 |  |
| C=C(Cl)/C=C/C(C)CO | 351 ± 3 | 33 ± 3 |  |
| C=C(C)CC(O)C(=C)Cl | 353 ± 3 | 39 ± 3 |  |